Calculated relative energies of isomers, eV (gas phase, electronic energies; best shapes found; machine-learned potential, ±0.03 eV)

C/C=C/CC(F)NC(=O)O  0.00
C/C(=C/CC(N)F)C(=O)O  0.17
CC1=CCC(F)NC1(O)O  0.42

---

Cc1ccc(CN=C=S)cc1  0.00
CC1=C[C@@H]2C(=S)N=C[C@@H]2C=C1  1.24
C=C1C=CC(C)=CC1SC#N  1.30
CC1=C[C@@H]2C(=S)N=C[C@H]2C=C1  1.66

---

CB1OC(C)NS1  0.00
C=CNSB(C)O  0.55
C[BH-]1OC(C)=[NH+]S1  0.91
C=COB(C)SN  0.92

---

N#CC1=C([S-])CC=[N+](CN)P1  0.00
C=CN(CN)PC(=C=S)C#N  0.24
NCN1PC2=C=NCC1C2=S  2.07

---

COC(=O)COC(F)C#N  0.00
CO[C@@]1(O)CO[C@]1(F)C#N  1.03
COC(=O)COC(F)=C=N  1.59

---

C/C(=C\C(=N)CO)OC=O  0.00
C/C(=C\C1(N)CO1)OC=O  0.66
CC(=C=C(N)CO)OC=O  0.72